Calculated relative energies of isomers, kJ/mol (electronic energies, gas phase; best shapes found)

isomer,energy
O=C(Br)CC(=C=S)C=C=S,0
CC(=C=C=S)C(=S)C(=O)Br,29 ± 3
OC1(Br)CC(=C=C=S)C1=S,99 ± 3
C=C(C#C[S-])C(=S)C(=[OH+])Br,180 ± 9